Calculated relative energies of isomers, kJ/mol (gas phase, no zero-point energy; best shapes found; ±2 kJ/mol)

CC/C=C(/N)C=S  0
CCC=C=CSN  107
CC/C=C/[CH-][S+]=N  114